Calculated relative energies of isomers, kJ/mol (electronic energies, gas phase; best shapes found; ±2 kJ/mol)

| isomer | energy |
|---|---|
| C=CC(=O)C(=O)C#N | 0 |
| N#CC(=O)C1=CCO1 | 97 |
| N#C/C(O)=C1/C=CO1 | 139 |

---

| isomer | energy |
|---|---|
| CC1=NCOC1S | 0 |
| C/C(C=O)=N/CS | 59 |
| CC1=[N+]([S-])COC1 | 65 |
| CC1=COCN1S | 95 |